Calculated start, saddle point and product (electronic energies, gas phase; from a machine-learned potential, ±1.9 kJ/mol)

O=C1CC1Cc1ccccc1 → C=CCc1ccccc1.[C-]#[O+] (retro-[2+1] cycloaddition)

Reactant (Å):
O 0.33 -3.28 -0.14
C -0.60 -2.63 -0.52
C -1.13 -1.31 -0.87
C -2.03 -2.59 -0.84
C -1.28 -0.25 0.19
C -0.04 0.61 0.32
C -0.13 2.00 0.24
C 1.01 2.79 0.35
C 2.25 2.20 0.54
C 2.35 0.82 0.63
C 1.21 0.03 0.51
H -0.90 -0.94 -1.87
H -2.37 -2.98 -1.79
H -2.74 -2.69 -0.02
H -1.48 -0.74 1.15
H -2.14 0.38 -0.04
H -1.10 2.46 0.08
H 0.92 3.87 0.28
H 3.13 2.82 0.63
H 3.31 0.35 0.78
H 1.30 -1.05 0.56

Transition state (Å), 151 kJ/mol above it:
O 0.33 -3.29 -0.78
C -0.27 -2.29 -0.82
C -1.27 -1.22 -0.88
C -2.34 -2.21 -1.02
C -1.26 -0.34 0.37
C -0.03 0.53 0.47
C -0.08 1.86 0.07
C 1.07 2.65 0.11
C 2.27 2.12 0.54
C 2.33 0.78 0.94
C 1.18 -0.00 0.90
H -1.07 -0.63 -1.77
H -2.52 -2.64 -2.00
H -2.63 -2.77 -0.15
H -1.36 -0.98 1.25
H -2.16 0.27 0.31
H -1.01 2.29 -0.26
H 1.01 3.69 -0.19
H 3.16 2.73 0.57
H 3.26 0.36 1.28
H 1.24 -1.04 1.23

Product (Å), at -80 kJ/mol:
O 2.28 -0.60 -1.94
C 1.55 0.07 -2.48
C -1.68 -1.26 -0.89
C -1.85 -2.58 -0.82
C -1.75 -0.33 0.29
C -0.42 0.36 0.52
C -0.24 1.68 0.12
C 0.99 2.32 0.31
C 2.04 1.63 0.90
C 1.86 0.31 1.30
C 0.64 -0.32 1.11
H -1.45 -0.80 -1.85
H -1.76 -3.20 -1.70
H -2.07 -3.06 0.12
H -2.03 -0.90 1.18
H -2.51 0.43 0.12
H -1.05 2.22 -0.35
H 1.11 3.34 -0.01
H 2.99 2.12 1.05
H 2.68 -0.23 1.76
H 0.51 -1.35 1.42

Bond lengths, start to saddle to product (Å; atoms in order): C2–C3 1.47, 1.47, 3.83; C2–C4 1.47, 2.08, 4.61